Isomers, calculated energies in kcal/mol (gas phase, electronic energies; best shapes found; ±0.5 kcal/mol)

CC1NCC(=S)O1  0
CC1NC=C(S)O1  16
CC(O)NC=C=S  28
C/C(O)=[NH+]/C=C/[S-]  30

---

NNC(N)=O  0
N/N=C(\N)O  12
N=C(O)NN  16
N=C([O-])[NH2+]N  30
N/N=C(/[NH3+])[O-]  35
NC1(O)NN1  36